Easiest reactions found, calculated (electronic energies, gas phase; reactants and products apart; ±0.7 kcal/mol)

{
 "reactant": "C=C1CN(C)NCC1(O)F",
 "reactions_kcal_mol": [
  {
   "product": "C=C1CN(C)NCC1=O.F",
   "reaction_energy": 10.1,
   "barrier": 38.8,
   "type": "loss of hydrogen fluoride"
  },
  {
   "product": "C=C1CN(C)NC=C1O.F",
   "reaction_energy": 17.9,
   "barrier": 65.5,
   "type": "loss of hydrogen fluoride"
  },
  {
   "product": "C=C1C[NH+](C)N[CH-]C1(O)F",
   "reaction_energy": 63.8,
   "barrier": 68.3,
   "type": "hydrogen shift"
  },
  {
   "product": "CN1C[C@]2(C)O[C@]2(F)CN1",
   "reaction_energy": 9.8,
   "barrier": 69.3
  },
  {
   "product": "C=NCC(=C)C(O)(F)CN",
   "reaction_energy": -10.0,
   "barrier": 74.5
  },
  {
   "product": "C=CCN(C)NCC(=O)F",
   "reaction_energy": 7.4,
   "barrier": 83.6
  }
 ]
}
{
 "reactant": "CN=C=C(F)/C=C(\\C)C(N)F",
 "reactions_kcal_mol": [
  {
   "product": "CN=C=C(F)/C=C(\\C)C=N.F",
   "reaction_energy": 11.0,
   "barrier": 44.8,
   "type": "loss of hydrogen fluoride"
  },
  {
   "product": "C=C(/C=C(F)/C=N\\C)C(N)F",
   "reaction_energy": -10.9,
   "barrier": 61.4,
   "type": "[1,5] hydrogen shift"
  },
  {
   "product": "CNC1=C(F)C1/C(C)=C(\\N)F",
   "reaction_energy": 29.1,
   "barrier": 69.4
  },
  {
   "product": "C=NC#C/C=C(\\C)C(N)F.F",
   "reaction_energy": 12.7,
   "barrier": 87.1,
   "type": "loss of hydrogen fluoride"
  }
 ]
}
{
 "reactant": "CC(S)(Cl)CN.[SiH3][C@H]1C2=C[C@H]21",
 "reactions_kcal_mol": [
  {
   "product": "C[C@](Cl)(CN)S[C@H]1C=C[C@H]1[SiH3]",
   "reaction_energy": -68.7,
   "barrier": 4.1
  },
  {
   "product": "CC(Cl)(CN)[SH+]/[C-]=C/C=C\\[SiH3]",
   "reaction_energy": -13.6,
   "barrier": 8.7
  }
 ]
}
{
 "reactant": "C/C(C#N)=N/O.CC1=C2NC12",
 "reactions_kcal_mol": [
  {
   "product": "C[C@](C#N)(NO)[C@@]1(C)C2=N[C@H]21",
   "reaction_energy": -17.4,
   "barrier": 18.4,
   "type": "addition"
  },
  {
   "product": "C/C(C#N)=N/OC1=[NH+][CH-]C1C",
   "reaction_energy": -30.6,
   "barrier": 31.7
  }
 ]
}
{
 "reactant": "N=C1C2=N[C@H](O)C[C@@H]1O2",
 "reactions_kcal_mol": [
  {
   "product": "N=C=C=NC(O)CC=O",
   "reaction_energy": -19.3,
   "barrier": 17.0
  },
  {
   "product": "C=CC(=N)C(=O)/N=C\\O",
   "reaction_energy": -70.9,
   "barrier": 22.1
  },
  {
   "product": "N=C1O[C@H]2C[C@@H](O)N=C12",
   "reaction_energy": -39.4,
   "barrier": 23.9
  }
 ]
}
{
 "reactant": "C=C(Cl)C1(CF)C=CCC1",
 "reactions_kcal_mol": [
  {
   "product": "C[C@]1(Cl)[C@@H]2C=CC[C@@]21CF",
   "reaction_energy": 4.7,
   "barrier": 49.7
  },
  {
   "product": "FC[C@]12CC=C[C@H]1C[C@@H]2Cl",
   "reaction_energy": -0.5,
   "barrier": 62.2
  },
  {
   "product": "C#CC1(CF)C=CCC1.Cl",
   "reaction_energy": 31.6,
   "barrier": 74.3,
   "type": "loss of hydrogen chloride"
  },
  {
   "product": "C=C1CCC=CC1(Cl)CF",
   "reaction_energy": -4.3,
   "barrier": 77.8
  },
  {
   "product": "FC[C@]12CC[C@H](C=C1Cl)C2",
   "reaction_energy": -8.8,
   "barrier": 108.3
  }
 ]
}